Hydrogen shift: 9 computed examples (gas phase, electronic energies; closed-shell steps only)

barrier, reaction energy in kJ/mol
C=C1OCC1C(C)=S | C=C1[OH+]C/C1=C(/C)[S-] | 331 ± 2 | +201 ± 2
C=C1C(F)=NNCC1C | C=C1C(F)=N[NH2+]C[C-]1C | 278 ± 3 | +248 ± 3
C1=COPC1 | C1=[O+][P-]CC1 | 199 ± 1 | +131 ± 9
C[C@H]1CC[C@@H](O)N1 | C[C@H]1[CH-]C[C@@H](O)[NH2+]1 | 317 ± 2 | +270 ± 2
C[Si@H]1NC[C@@H]1F | C[SiH]1[NH2+]C[C-]1F | 313 ± 2 | +236 ± 2
CC1CNC([SiH3])=C2NCN21 | CC1CNC([SiH3])=C2[N-]C[NH+]21 | 300 ± 3 | +143 ± 3
CO[C@H]1O[C@H](F)N[C@H](C)[SiH2]1 | CO[C@H]1O[C@H](F)[NH2+][C@H](C)[SiH-]1 | 247 ± 3 | +196 ± 3
CC(C)[C@H]1OC[Si@@H]1Cl | CC(C)C1[OH+]C[Si-]1Cl | 274 ± 2 | +189 ± 2
CCCC1CCN1C(C)=O | CCCC1[CH-]C[NH+]1C(C)=O | 406 ± 3 | +370 ± 3